Calculated reactions, lowest barriers found (gas phase, electronic energies; products apart; ±0.6 kcal/mol)

product, reaction energy, barrier (kcal/mol)

Reactions of NCOC1=C(O)CC1
C=N.O=C1CCC1O	8	38
C=C(O)C(=C)OCN	-9	41
NCOC1CCC1=O	-12	63
CCC(=C=O)OCN	-2	77